Partners for O=C(O)C1CO1: lowest computed barriers found (gas phase, electronic energies; relative to separate molecules; products in contact; closed-shell steps only; machine-learned potential)

- methanethiol → CSC(O)(O)C1CO1 (barrier 171 ± 2 kJ/mol, reaction energy -3 ± 2 kJ/mol)
- ozone → O=C(O)[C@@H]1O[C@H]1OOO (barrier 120 ± 9 kJ/mol, reaction energy -199 ± 2 kJ/mol)
- hydroxylamine → ONC(O)(O)C1CO1 (barrier 129 ± 2 kJ/mol, reaction energy -14 ± 2 kJ/mol)
- 2-methoxybutadiene → COC1=CCO[C@@](O)([C@@H]2CO2)C1 (barrier 132 ± 2 kJ/mol, reaction energy -49 ± 2 kJ/mol)
- silane → O[C@@H](O[SiH3])[C@@H]1CO1 (barrier 155 ± 2 kJ/mol, reaction energy -119 ± 2 kJ/mol)
- phosphine → OC(O)(P)C1CO1 (barrier 228 ± 2 kJ/mol, reaction energy 6 ± 2 kJ/mol)
- trimethylamine → C=[N+](C)C.[O-]/C(O)=C/CO (barrier 251 ± 9 kJ/mol, reaction energy 151 ± 9 kJ/mol)
- cyclopentadiene → O=C(O[C@@H]1C=CCC1)[C@H]1CO1 (barrier 130 ± 2 kJ/mol, reaction energy -52 ± 2 kJ/mol)
- imidazole → O=C(OC1NC=CN1)C1CO1 (barrier 51 ± 3 kJ/mol, reaction energy 45 ± 3 kJ/mol)
- phosphaethene → CPOC(=O)C1CO1 (barrier 53 ± 2 kJ/mol, reaction energy -140 ± 2 kJ/mol)